Calculated reactions, lowest barriers found (electronic energies, gas phase; reactants and products apart; closed-shell steps only)

reactant: C=C1OC1CF.N=C/C(O)=C/F
product: OC1=CNC[C@]2(O[C@H]2CF)[C@H]1F
barrier: 31.8 ± 0.9 kcal/mol
reaction energy: -39.1 ± 0.8 kcal/mol

reactant: CN1CCC1(C)CCl
product: C=NCCC(C)CCl
barrier: 58.9 ± 2.1 kcal/mol
reaction energy: -7.8 ± 0.6 kcal/mol

reactant: CN1CCC1(C)CCl
product: CN1CCCC1(C)Cl
barrier: 60.1 ± 0.6 kcal/mol
reaction energy: -25.8 ± 0.6 kcal/mol

reactant: CN1CCC1(C)CCl
product: C/N=C(\C)CCl.C=C
barrier: 64.2 ± 2.1 kcal/mol
reaction energy: +15.2 ± 0.6 kcal/mol

reactant: CN1CCC1(C)CCl
product: CNCC/C(C)=C/Cl
barrier: 90.9 ± 0.6 kcal/mol
reaction energy: -3.1 ± 0.6 kcal/mol

reactant: C=C(C)SC(CC)/C(F)=N/N
product: CC/C=C(\F)N(N)CC(C)=S
barrier: 40.5 ± 0.8 kcal/mol
reaction energy: +14.2 ± 0.8 kcal/mol

reactant: C=C(C)SC(CC)/C(F)=N/N
product: C=C(C)S/C(CC)=C(\F)NN
barrier: 72.5 ± 0.8 kcal/mol
reaction energy: +14.3 ± 0.8 kcal/mol

reactant: C=C(C)SC(CC)/C(F)=N/N
product: C#CC.CCC(S)/C(F)=N/N
barrier: 87.2 ± 0.8 kcal/mol
reaction energy: +36.5 ± 0.8 kcal/mol

reactant: C=C(C)SC(CC)/C(F)=N/N
product: C=C=C.CCC(S)/C(F)=N/N
barrier: 88.9 ± 0.8 kcal/mol
reaction energy: +37.9 ± 0.8 kcal/mol

reactant: C=C1NC1(F)F
product: C=C(F)C(=N)F
barrier: 63.7 ± 0.4 kcal/mol
reaction energy: -28.7 ± 0.4 kcal/mol

reactant: C=C1NC1(F)F
product: C=C1N=C1F.F
barrier: 64.0 ± 0.4 kcal/mol
reaction energy: +23.5 ± 0.4 kcal/mol

reactant: C=C1NC1(F)F
product: C=CN=C(F)F
barrier: 68.6 ± 0.4 kcal/mol
reaction energy: -27.4 ± 0.4 kcal/mol

reactant: C=C1NC1(F)F
product: C#CC(N)(F)F
barrier: 78.5 ± 0.4 kcal/mol
reaction energy: -12.7 ± 0.4 kcal/mol

reactant: C=C1NC1(F)F
product: FCC1=C(F)N1
barrier: 85.9 ± 0.4 kcal/mol
reaction energy: +41.3 ± 0.4 kcal/mol

reactant: N[C@H]1OC2=CCNC(=O)[Si@@]21N
product: N=C[Si]1(N)C(=O)NCC=C1O
barrier: 16.3 ± 0.8 kcal/mol
reaction energy: -21.0 ± 0.8 kcal/mol

reactant: N[C@H]1OC2=CCNC(=O)[Si@@]21N
product: N=[Si]1C(=O)NC/C=C/OC1N
barrier: 69.3 ± 0.8 kcal/mol
reaction energy: +27.2 ± 0.8 kcal/mol

reactant: C=NC1(N)CCC(=O)C1
product: C=[NH+]C1(N)CC=C([O-])C1
barrier: 49.0 ± 0.6 kcal/mol
reaction energy: +48.4 ± 0.6 kcal/mol

reactant: C=NC1(N)CCC(=O)C1
product: C=NC(=N)CCC(=C)O
barrier: 50.6 ± 0.6 kcal/mol
reaction energy: +16.1 ± 0.6 kcal/mol

reactant: C=NC1(N)CCC(=O)C1
product: C=C1CCC(N)=NCO1
barrier: 52.9 ± 0.6 kcal/mol
reaction energy: +6.8 ± 0.7 kcal/mol

reactant: C=NC1(N)CCC(=O)C1
product: C=NC1(N)C=C(O)CC1
barrier: 76.7 ± 0.7 kcal/mol
reaction energy: +12.1 ± 0.6 kcal/mol

reactant: C=NC1(N)CCC(=O)C1
product: C=NC1(N)CC=C(O)C1
barrier: 76.8 ± 0.7 kcal/mol
reaction energy: +12.4 ± 0.6 kcal/mol

reactant: C=NC1(N)CCC(=O)C1
product: C=N[C@]12CC[C@](O)(C1)N2
barrier: 88.8 ± 0.6 kcal/mol
reaction energy: +24.1 ± 0.6 kcal/mol

reactant: C=NC1(N)CCC(=O)C1
product: C=NC(C)(N)CC=C=O
barrier: 89.8 ± 0.6 kcal/mol
reaction energy: +21.4 ± 0.6 kcal/mol

reactant: C=NC1(N)CCC(=O)C1
product: C=NC(=N)CCC(C)=O
barrier: 95.6 ± 0.7 kcal/mol
reaction energy: +6.0 ± 0.6 kcal/mol

reactant: C=NC1(N)CCC(=O)C1
product: C=NC(=N)CC(=O)CC
barrier: 96.9 ± 0.6 kcal/mol
reaction energy: +9.8 ± 0.6 kcal/mol

reactant: O=C(F)[C@H]1C[C@H]1F
product: FC1=CCC(F)O1
barrier: 54.2 ± 0.5 kcal/mol
reaction energy: +0.1 ± 0.5 kcal/mol

reactant: O=C(F)[C@H]1C[C@H]1F
product: F.O=C=C1CC1F
barrier: 63.1 ± 0.5 kcal/mol
reaction energy: +39.6 ± 0.5 kcal/mol

reactant: O=C(F)[C@H]1C[C@H]1F
product: O=C=CC(F)CF
barrier: 65.3 ± 0.5 kcal/mol
reaction energy: +9.3 ± 0.5 kcal/mol

reactant: O=C(F)[C@H]1C[C@H]1F
product: C=CC(F)C(=O)F
barrier: 72.2 ± 2.1 kcal/mol
reaction energy: -3.8 ± 0.5 kcal/mol

reactant: O=C(F)[C@H]1C[C@H]1F
product: O/C(F)=C1/CC1F
barrier: 80.5 ± 0.5 kcal/mol
reaction energy: +34.1 ± 0.5 kcal/mol

reactant: O=C(F)[C@H]1C[C@H]1F
product: F.O=C(F)C1C=C1
barrier: 81.7 ± 0.5 kcal/mol
reaction energy: +32.8 ± 0.5 kcal/mol

reactant: O=C(F)[C@H]1C[C@H]1F
product: O=C1C[C@@H](F)[C@H]1F
barrier: 86.1 ± 0.5 kcal/mol
reaction energy: +13.7 ± 0.5 kcal/mol

reactant: C/C=C/OC(C)(N)PCC
product: CC/P=C(\C)N.CCC=O
barrier: 31.1 ± 0.7 kcal/mol
reaction energy: +3.1 ± 0.7 kcal/mol

reactant: C/C=C/OC(C)(N)PCC
product: CCC=O.CCPC(C)=N
barrier: 31.3 ± 0.8 kcal/mol
reaction energy: +2.9 ± 0.7 kcal/mol

reactant: C/C=C/OC(C)(N)PCC
product: C/C=C/O.CCPC(C)=N
barrier: 46.4 ± 0.7 kcal/mol
reaction energy: +11.6 ± 0.7 kcal/mol

reactant: C/C=C/OC(C)(N)PCC
product: C=C(O/C=C/C)PCC.N
barrier: 78.4 ± 0.7 kcal/mol
reaction energy: +17.0 ± 0.7 kcal/mol